Isomers, calculated energies in kJ/mol (gas phase, electronic energies; best shapes found; ±2 kJ/mol)

CCC(CCl)CC(=O)F  0
C[C@H]1[C@H](CCl)O[C@@]1(C)F  92
C=C(F)OC(CC)CCl  136

---

C=N[C@H]1C[C@@]1(C)/C=C\OC  0
CN/C=C\C(C)=C=COC  2
C/N=C/CC(C)=C=COC  9
C=C1CC(NC)/C1=C\OC  10
CN[C@H]1C[C@@]1(C)C#COC  103

---

C=C/C(C#N)=C/N  0
C=C/C(C#N)=C\N  9
C/C=C(/C#N)C=N  22
N#C/C=C/CC=N  35
N#CC1=CCC1N  76
N#C[C@]12CC[C@H]1N2  126
N=C=C=CCC=N  199
N#C[C-]1C=CC1[NH3+]  290

---

C/C=N/C(F)=S  0
CC1N=C(F)S1  11
CC1=[NH+][C-](F)S1  170

---

NC1=CC1=C=C(F)Cl  0
NC1=C(Cl)C1=C=CF  13
N=C1C(=C=CF)C1Cl  14
NC1=C(C#CF)C1Cl  30
NC1(Cl)C=C1C#CF  56

---

C=C[B-](C)(/C=C(/C)O)[NH2+]C  0
CNC(C)B(C)CC(C)=O  2
CNC(C)B(C)/C=C(/C)O  17